Easiest reactions found, calculated (electronic energies, gas phase; reactants and products apart; closed-shell steps only; from a machine-learned potential)

reaction, barrier, reaction energy (kcal/mol)
CCC(CC)C(=N)N>>CCC(C#N)CC.N  65.7 ± 0.6  +6.7 ± 0.6
CCC(CC)C(=N)N>>CCC(CC)=C(N)N  68.1 ± 0.6  +9.0 ± 0.6
CCC(CC)C(=N)N>>CCCCC.N=C=N  97.3 ± 0.6  +22.3 ± 0.6
CCC(CC)C(=N)N>>CCC1CCC1=N.N  98.6 ± 0.6  +29.6 ± 0.6
CCC(CC)C(=N)N>>CCC(CC)/N=C/N  104.8 ± 2.1  +5.2 ± 0.6
C=CC(=O)CN.NC(F)N1CC1>>C=C[C@](O)(CN)N[C@H](F)N1CC1  37.2 ± 0.8  -7.6 ± 0.8
C=CC(=O)CN.NC(F)N1CC1>>NC/C(O)=C/CC(N)(F)N1CC1  58.2 ± 0.8  -16.6 ± 0.9
CB(S)C=O.NOC1=CCP1>>CB(S)COC1(ON)C=CP1  38.5 ± 0.8  -10.7 ± 0.8
CB(S)C=O.NOC1=CCP1>>C[B-](S)(C=O)[NH+]1OC12CCP2  77.8 ± 0.8  -17.9 ± 0.8
C#C[C@H]1O[C@@H]1O.Cl[C@]12C[C@H]1NO2>>C#C[C@@]1([C@@H](N)CC(=O)Cl)O[C@@H]1O  40.0 ± 0.9  -106.8 ± 0.8
CN/C(C)=C/P.CO/C(Br)=C\N>>C/N=C(/C)[C@H](P)[C@@](Br)(CN)OC  49.5 ± 0.9  -21.3 ± 0.8
C/C=C/C(N)=C/OC>>CO[C@H]1C(N)=C[C@@H]1C  38.9 ± 0.6  +10.3 ± 0.6